Loss of ethylene: 12 computed examples (gas phase, electronic energies; products apart; closed-shell steps only; ±0.6 kcal/mol)

reaction energy in kcal/mol
CCN(C)P(C)C>>C=C.CNP(C)C  20.2
C=CC(O)C(N=C)=C(O)O>>C=C.C=N/C(=C\O)C(=O)O  -4.8
CCN(C)/C=C/F>>C/N=C/CF.C=C  16.7
CCN(O)CN>>C=C.NCNO  24.1
CCOCNS>>C=C.OCNS  17.9
CCN1CC(=O)C1(C)NC>>C=C.CNC1(C)NCC1=O  21.8
C#C[SiH](CC)CC>>C=C.C=C=[SiH]CC  56.9
CCC(CC)C(=S)C(C)=N>>C=C.CC/C=C(\S)C(C)=N  27.1
CCN1CON=C1C>>C=C.CC1=NCON1  27.2
CCC(C)/C=C(\Br)CF>>C/C=C/C(Br)CF.C=C  26.4
CCC(C)/C=C(\Br)CF>>C/C=C\C(Br)CF.C=C  27.6
CCCC(=N)C1CC1>>C=C.C=C(N)C1CC1  30.7